Loss of bromide: 15 computed examples (electronic energies, gas phase; relative to the pair in contact; products in contact; closed-shell steps only; machine-learned potential)

reaction energy, barrier in kcal/mol
BrCC1CCC1.[OH-] | C=C1CCC1.O.[Br-] | -43.2 ± 0.5 | 2.2 ± 0.5
CC(C)CBr.[F-] | C=C(C)C.F.[Br-] | -25.5 ± 0.5 | 5.6 ± 0.4
NCBr.[BH4-] | B.CN.[Br-] | -13.6 ± 0.3 | 9.2 ± 0.3
Clc1ccc(CBr)cc1.[BH4-] | B.Cc1ccc(Cl)cc1.[Br-] | -19.1 ± 0.8 | 13.1 ± 0.8
C#CCCBr.[C-]#N | C#CC=C.C#N.[Br-] | -23.5 ± 0.6 | 14.0 ± 0.5
BrCc1ccco1.[BH4-] | B.Cc1ccco1.[Br-] | -15.6 ± 0.7 | 14.1 ± 0.6
CP(C)CBr.[BH4-] | B.CP(C)C.[Br-] | -18.9 ± 0.6 | 15.6 ± 0.5
CC#CCBr.[C-]#N | C#N.C=C=C=C.[Br-] | -16.3 ± 0.6 | 16.5 ± 0.5
C=C[O-].COCCBr | C=CO.C=COC.[Br-] | -31.3 ± 0.7 | 17.0 ± 0.6
N#Cc1ccc(CBr)cc1.[BH4-] | B.C=C1C=CC(C#N)=CC1.[Br-] | 13.8 ± 0.8 | 26.9 ± 0.8
BrCC1CC1.[BH4-] | B.C=CCC.[Br-] | -22.2 ± 0.5 | 31.8 ± 0.6
CBr.CC(=O)[O-] | CC.O=C=O.[Br-] | -29.7 ± 0.5 | 49.3 ± 0.5
BrCC1CO1.CC(=O)[O-] | C=CC=O.CC(=O)O.[Br-] | -31.7 ± 0.7 | 54.4 ± 2.1
NC(=O)CBr.[Cl-] | Cl.O=C1CN1.[Br-] | 37.3 ± 0.5 | 55.1 ± 0.6
C=C[O-].CP(C)CBr | C=COC.C=PC.[Br-] | -3.2 ± 0.6 | 71.2 ± 0.6